Lowest calculated barriers found (electronic energies, gas phase; products in contact; machine-learned potential, ±0.02 eV)

reactant: O/C([S-])=N/CCCl
product: [O-]/C(S)=N/CCCl
reaction energy: 0.32 eV
barrier: 1.25 eV

reactant: O/C([S-])=N/CCCl
product: [O-]C(=S)NCCCl
reaction energy: -0.38 eV
barrier: 1.30 eV

reactant: O/C([S-])=N/CCCl
product: C=CCl.N#C[O-].S
reaction energy: 0.69 eV
barrier: 3.10 eV